Calculated reactions (electronic energies, gas phase; relative to separate molecules; closed-shell steps only; from a machine-learned potential)

Start: C/C(=C/Cl)SC(N)=S
* C/C(=C/Cl)SC(=N)S, barrier 39.3 ± 0.6 kcal/mol  ([1,3] hydrogen shift)
* CC(=S)C(Cl)S[C]N, barrier 47.4 ± 0.6 kcal/mol  ([2,3] sigmatropic shift)
* CC(=S)CCl.N=C=S, barrier 49.9 ± 0.6 kcal/mol
* C/C(S)=C/Cl.N=C=S, barrier 52.0 ± 0.6 kcal/mol
* C=C=CCl.NC(=S)S, barrier 61.2 ± 0.6 kcal/mol
* C=C1S[C@H](N)S[C@@H]1Cl, barrier 64.2 ± 0.6 kcal/mol
* C/C=C/Cl.N=C1SS1, barrier 66.9 ± 2.1 kcal/mol


Start: C=CC.NCOC(=O)F
* C[C@H]1C[C@@](F)(OCN)O1, barrier 54.8 ± 0.6 kcal/mol  ([2+2] cycloaddition)
* CC(C)C(=O)F.NC=O, barrier 56.4 ± 0.6 kcal/mol
* CC(CF)C(=O)OCN, barrier 61.4 ± 0.6 kcal/mol
* C[C@H]1CO[C@]1(F)OCN, barrier 64.3 ± 0.7 kcal/mol  ([2+2] cycloaddition)
* C/C=C\C(O)(F)OCN, barrier 76.7 ± 0.7 kcal/mol  (addition)


Start: C=C[C@H]1SSC(C)=C[C@]1(N)Cl
* C=CC1SSC(C)=CC1=[NH2+].[Cl-], barrier 17.6 ± 0.8 kcal/mol  (dissociation)
* C=CC=S.CC(=S)/C=C(\N)Cl, barrier 34.0 ± 0.8 kcal/mol  (retro-[4+2] cycloaddition)
* C=CC=S.CC(=S)/C=C(/N)Cl, barrier 45.6 ± 0.8 kcal/mol  (retro-[4+2] cycloaddition)


Start: C[BH2-][SH+]C[N+](=O)[O-]
* BSC[N+](=O)[O-].C, barrier 23.8 ± 0.5 kcal/mol  (loss of methane)
* C[BH2-][SH+]/C=[N+](\[O-])O, barrier 61.9 ± 0.5 kcal/mol  ([1,3] hydrogen shift)
* C[BH2-][SH+]CON=O, barrier 65.8 ± 0.6 kcal/mol  ([1,2] shift of a group)


Start: C/[O+]=C/C(N)=O
* COC=[NH2+].[C-]#[O+], barrier 26.5 ± 0.4 kcal/mol  (loss of carbon monoxide)
* C[O+]=C=C(N)O, barrier 43.7 ± 0.4 kcal/mol  ([1,3] hydrogen shift)
* C=[O+]C.N=C=O, barrier 52.7 ± 0.5 kcal/mol  (loss of isocyanic acid)
* C/[O+]=C/C(=N)O, barrier 55.1 ± 0.4 kcal/mol  ([1,3] hydrogen shift)
* C[O+]=C=C([NH3+])[O-], barrier 63.7 ± 0.4 kcal/mol  ([1,3] hydrogen shift)
* C[OH+]C1OC1=N, barrier 78.9 ± 0.4 kcal/mol
* C[OH+]C1=C(N)O1, barrier 95.9 ± 0.5 kcal/mol


Start: C=C1O[C@H](F)O[C@@H]1C
* CC1CC1=O.O=CF, barrier 56.5 ± 0.6 kcal/mol
* C=C(F)C(C)OC=O, barrier 66.8 ± 0.6 kcal/mol
* C=CC(=C)OC(O)F, barrier 70.3 ± 0.6 kcal/mol
* C[C@@]12C[C@@H]1O[C@H](F)O2, barrier 82.3 ± 0.6 kcal/mol
* C#C[C@@H](C)O[C@H](O)F, barrier 88.7 ± 0.6 kcal/mol
* C=CC(C)OC(=O)F, barrier 91.3 ± 0.6 kcal/mol
* C=C(OCF)C(C)=O, barrier 105.5 ± 2.1 kcal/mol


Start: CCC(C)/C(=N/C#N)OC
* CCC(C)C(=O)N=C=NC, barrier 62.6 ± 0.7 kcal/mol  ([1,5] shift of a group)
* CC/C(C)=C(\NC#N)OC, barrier 71.0 ± 0.7 kcal/mol  ([1,3] hydrogen shift)


Start: C/C=C(/C(=O)CC)C(=O)CO
* C=C/C(C(=O)CC)=C(\O)CO, barrier 31.4 ± 0.5 kcal/mol  ([1,5] hydrogen shift)
* CC=C=C(O)CO.CC=C=O, barrier 71.0 ± 0.5 kcal/mol
* CC=C=C(O)CC.O=C=CO, barrier 77.6 ± 0.4 kcal/mol
* C=CC(=C=O)C(=O)CC.CO, barrier 79.0 ± 0.4 kcal/mol  (loss of methanol)
* C/C=C(\C=O)C(=O)CC.C=O, barrier 106.5 ± 0.4 kcal/mol  (loss of formaldehyde)